Calculated reactions, lowest barriers found (gas phase, electronic energies; reactants and products apart; closed-shell steps only; from a machine-learned potential)

reaction, barrier, reaction energy (kJ/mol)
C=CC(=C)OC.COC(=O)OCCl>>COC1=CCOC(OC)(OCCl)C1  177 ± 4  -22 ± 4
C=CC(=C)OC.COC(=O)OCCl>>COC(=O)C/C=C(\COCCl)OC  286 ± 4  -41 ± 4
C=CC(=C)OC.COC(=O)OCB(O)O>>C=CC(C)(OC)OB(O)COC(=O)OC  172 ± 4  -37 ± 4
C=CC(=C)OC.COC(=O)OCB(O)O>>COC1=CCOC(OC)(OCB(O)O)C1  173 ± 4  -12 ± 4
C=CC(=C)OC.COC(=O)OCB(O)O>>C=C(CCOB(O)COC(=O)OC)OC  255 ± 4  -34 ± 4
C=CC(=C)OC.COC(=O)OCBr>>C=C(CCC(Br)OC(=O)OC)OC  360 ± 4  -107 ± 4
C=CN(C)C.COC(=O)COC(=O)OC>>COC(=O)O/C=C(/OC)OC(C)N(C)C  154 ± 4  55 ± 4
C=CN(C)C.COCOC(=O)OC>>COCCC(OC(=O)OC)N(C)C  216 ± 4  -92 ± 4
C=CN(C)C.COCOC(=O)OC>>COC(=O)OCOCC(C)N(C)C  301 ± 4  -84 ± 4
CC(=O)O.COC(=O)OCc1ccco1>>COC(=O)OC[C@H]1OC=C[C@@H]1OC(C)=O  165 ± 3  5 ± 3
CC(=O)O.COC(=O)OCN(C)C>>COC(O)(OCN(C)C)OC(C)=O  86 ± 4  48 ± 4
CC(=O)O.COC(=O)OCN(C)C>>CC(=O)OC(=O)OCN(C)C.CO  222 ± 4  71 ± 4
C=CCOC(=O)OC.CC(=O)O>>COC(=O)OCC(C)OC(C)=O  142 ± 2  -78 ± 2
CC(=O)O.COCOC(=O)OC>>COCOC(O)(OC)OC(C)=O  72 ± 2  37 ± 2
CC(=O)O.COC(=O)OCO>>COC(=O)OCOC(C)(O)O  161 ± 2  19 ± 2
CC(=O)O.COC(=O)OCS(C)=O>>COC(O)(OCS(C)=O)OC(C)=O  76 ± 4  25 ± 4
CC(=O)O.COC(=O)OCS(C)=O>>[CH2-][S+](COC(=O)OC)OC(C)(O)O  187 ± 4  133 ± 4
COC(=O)OCSC.N>>COC(N)=O.CSCO  158 ± 3  -10 ± 3
COC(=O)OCSC.N>>COC(N)(O)OCSC  179 ± 3  35 ± 3
COC(=O)OCSC.N>>CO.CSCOC(N)=O  193 ± 3  5 ± 3